Loss of acetylene, calculated (gas phase, no zero-point energy; products apart; closed-shell steps only)

barrier, reaction energy in kJ/mol
C=C[C@@H](C=N)C[C@H](C)O>>C#C.CC(O)C/C=C\N  282 ± 3  +164 ± 3
C#CC(O)(C=C)C(C)(C)Cl>>C#C.C=CC(=O)C(C)(C)Cl  318 ± 3  +48 ± 3
C=CC(F)(C#N)C(=C)F>>C#C.C/C(F)=C(/F)C#N  294 ± 3  +146 ± 3
C=CC(F)(C#N)C(=C)F>>C#C.C=C(F)C(F)=C=N  356 ± 3  +268 ± 3
C=CC(F)(C#N)C(=C)F>>C#C.C/C(F)=C(\F)C#N  301 ± 3  +150 ± 3
C=CC(O)(O)C(=C)C>>C#C.CC(C)=C(O)O  311 ± 1  +161 ± 1
C=CC(CCC)CCOC>>C#C.CCCCCCOC  487 ± 2  +159 ± 2
C=CO/C=C(\C)CF>>C#C.CC(C=O)CF  267 ± 2  +105 ± 2
C=CO/C(=C/C)CCP>>C#C.CCC(=O)CCP  258 ± 3  +79 ± 3
C=CC/C(Cl)=C/C>>C#C.C=C(Cl)CC  300 ± 2  +165 ± 2
C#CC(O)(C=C)C(C)(C)Cl>>C#C.C=C=C(O)C(C)(C)Cl  290 ± 3  +151 ± 3